Calculated reaction energies (gas phase, electronic energies; products apart; closed-shell steps only)

reaction, reaction energy (kcal/mol)
C#CCCC(=O)OCc1ccc(C#N)cc1>>N#Cc1ccc(COC2(O)C=C=CC2)cc1  +58.9 ± 1.1
C#CCCC(=O)OCc1ccc(C#N)cc1>>N#Cc1ccc(COC2=CCC=CO2)cc1  +0.2 ± 1.1
COCC(=O)OCc1ccc(C(F)(F)F)cc1>>COC[C@@]12OCC3=C[C@@H](O1)C(C(F)(F)F)=C[C@H]32  +66.8 ± 1.2
COCC(=O)OCc1ccc(C(F)(F)F)cc1>>C.O=CC(=O)OCc1ccc(C(F)(F)F)cc1  +4.7 ± 1.2
CP(C)(=O)CC(=O)OCC(N)=O>>CP(C)(O)=CC(=O)OCC(N)=O  +21.4 ± 0.8
CP(C)(=O)CC(=O)OCC(N)=O>>COC(=O)CP(C)(C)=O.N=C=O  +21.7 ± 0.8
CP(C)(=O)CC(=O)OCC(N)=O>>C=[P+](C)[O-].CC(=O)OCC(N)=O  +50.0 ± 0.8
CP(C)(=O)CC(=O)OCC(N)=O>>C.C=[P+]([O-])CC(=O)OCC(N)=O  +53.3 ± 0.8
CC(=O)COC(=O)CCO>>CC1=COC(O)(CCO)O1  +16.9 ± 0.4
CC(=O)COC(=O)CCO>>C=C(O)OCC(C)=O.C=O  +47.2 ± 0.4
CC(=O)COC(=O)CCO>>C=C1COC(O)(CCO)O1  +17.5 ± 0.4
CC(=O)COC(=O)CCO>>C=CC(=O)OCC(C)=O.O  +14.1 ± 0.4
CC(=O)COC(=O)CCO>>C=C(O)COC(=O)CCO  +9.3 ± 0.4
CC(=O)COC(=O)CCO>>CC(=O)CO/C(O)=C/CO  +28.4 ± 0.4
CC(=O)COC(=O)CCO>>CC(=O)CO.O=C=CCO  +39.6 ± 0.4
CC(=O)COC(=O)CCO>>CC(=O)C=O.O[C]CCO  +88.6 ± 0.4
[N-]=[N+]=NC(=O)CC(=O)OCN>>C=N.[N-]=[N+]=NC(=O)CC(=O)O  +20.5 ± 0.8
[N-]=[N+]=NC(=O)CC(=O)OCN>>N#N.NCOC(=O)CN=C=O  -51.5 ± 0.8
[N-]=[N+]=NC(=O)CC(=O)OCN>>NCOC(=O)C=C=O.[N-]=[N+]=N  +30.2 ± 0.8
CC(C)COC(=O)CC(N)=O>>CC(C)COC(=O)CC(=N)O  +13.0 ± 0.8
CC(C)COC(=O)CC(N)=O>>C=C(O)OCC(C)C.N=C=O  +41.9 ± 0.8
CC(C)COC(=O)CC(N)=O>>CC(C)COC(=O)/C=C(\N)O  +11.8 ± 0.8
CC(C)COC(=O)CC(N)=O>>CC(C)CO.O=C1CC(=O)N1  +33.9 ± 0.8
CC(C)COC(=O)CC(N)=O>>CC(C)CO/C(O)=C\C(N)=O  +24.1 ± 0.8
CC(C)COC(=O)CC(N)=O>>CC(C)CO.NC(=O)C=C=O  +39.4 ± 0.8
CC(C)COC(=O)CC(N)=O>>CC(=O)OCC(C)C.N=C=O  +16.1 ± 0.8